Calculated relative energies of isomers, kcal/mol (gas phase, no zero-point energy; best shapes found; ±0.6 kcal/mol)

C=C(C=O)/C=C/OCCl  0.0
C=C/C=C(\C=O)OCCl  2.7
C=C1C=C(OCCl)C1O  17.8
CC1=C[C@@]2(O[C@@H]2Cl)[C@@H]1O  20.7
C=C=C/C(=C/O)OCCl  25.8
C=C1C[C@@]2(OCCl)O[C@@H]12  32.5
CC1=CC(OCCl)=C1O  57.5

NCC/C(=N\O)OC(F)(F)F  0.0
NCC/C(=[NH+]\[O-])OC(F)(F)F  15.0
NCCC(N=O)OC(F)(F)F  17.5